Calculated relative energies of isomers, kJ/mol (gas phase, no zero-point energy; best shapes found; from a machine-learned potential)

N=[N+]1COC(=C=C=N[O-])C1 < O=NC#CC12CN(CO1)N2 < C1=C=C2NN(CON=1)CO2 < C=[N+]1COC(=C=C=N[O-])N1
0, 5 ± 9, 33 ± 9, 58 ± 9

O=P(O)(O)OC1CCCO1 < O=CCCCOP(=O)(O)O < O=P([O-])(O)[OH+]C1CCCO1
0, 4 ± 3, 113 ± 3